Computed barriers and reaction energies (electronic energies, gas phase; reactants and products apart; closed-shell steps only)

CCCC(C)(F)[CH:1]([OH:2])[OH:3]>>CCCC(C)(F)[CH:1]=[O:2].[OH2:3]
broken C1–O3, O2–H4; formed O3–H4
activation energy 46.8 ± 0.6 kcal/mol, reaction energy 12.1 ± 0.6 kcal/mol

CCC[C:1](C(O)O)([CH3:2])[F:3]>>CCC[C:1](C(O)O)=[CH2:2].[FH:3]
broken C1–F3, C2–H4; formed F3–H4
activation energy 62.7 ± 0.6 kcal/mol, reaction energy 19.0 ± 0.6 kcal/mol

CCC[C:1](C)(F)[CH:2](O)[OH:3]>>CCC[CH:1](C)F.O[CH:2]=[O:3]
broken C1–C2, O3–H4; formed C1–H4
activation energy 89.7 ± 0.6 kcal/mol, reaction energy 3.2 ± 0.6 kcal/mol

---

CO[C:1](CF)([OH:2])[S:3]C(F)=[NH:4]>>CO[C:1](CF)=[O:2].FC(=[S:3])[NH2:4]
broken C1–S3, O2–H5; formed N4–H5
activation energy 7.6 ± 0.7 kcal/mol, reaction energy -8.7 ± 0.7 kcal/mol

CO[C:1](CF)([OH:2])[S:3]C(=N)F>>CO[C:1](CF)=[O:2].N=C(F)[SH:3]
broken C1–S3, O2–H4; formed S3–H4
activation energy 35.8 ± 0.7 kcal/mol, reaction energy 1.7 ± 0.7 kcal/mol

C[O:1][C:2](CF)(SC(=N)F)[OH:3]>>C[OH:1].N=C(F)S[C:2](CF)=[O:3]
broken O1–C2, O3–H4; formed O1–H4
activation energy 47.5 ± 0.7 kcal/mol, reaction energy 15.7 ± 0.7 kcal/mol

COC(O)(CF)S[C:1](=[NH:2])[F:3]>>COC(O)(CF)S[C:1]#[N:2].[FH:3]
broken C1–F3, N2–H4; formed F3–H4
activation energy 54.3 ± 0.7 kcal/mol, reaction energy 8.3 ± 0.7 kcal/mol

---

C/[C:2](Cl)=N/C=[CH2:1]>>C[C:2]1(Cl)N=C[CH2:1]1
formed C1–C2
activation energy 52.2 ± 0.4 kcal/mol, reaction energy 11.0 ± 0.4 kcal/mol

C=C/[N:1]=C(\Cl)[CH3:2]>>C=C[NH:1]C(Cl)=[CH2:2]
broken C2–H3; formed N1–H3
activation energy 70.6 ± 0.4 kcal/mol, reaction energy 10.2 ± 0.4 kcal/mol

---

NC[CH2:2]C#CC(F)=[CH2:1]>>NC[CH:2]=C=C=C(F)[CH3:1]
broken C2–H3; formed C1–H3
activation energy 69.8 ± 0.6 kcal/mol, reaction energy 8.2 ± 0.6 kcal/mol

NCCC#C[C:2](=[CH2:1])[F:3]>>NCCC#C[C:2]#[CH:1].[FH:3]
broken C1–H4, C2–F3; formed F3–H4
activation energy 76.1 ± 0.6 kcal/mol, reaction energy 22.7 ± 0.6 kcal/mol

C=[C:1](C#C[CH2:3]CN)[F:2]>>C=[C:1]=C=C=[CH:3]CN.[FH:2]
broken C1–F2, C3–H4; formed F2–H4
activation energy 81.1 ± 0.6 kcal/mol, reaction energy 29.4 ± 0.6 kcal/mol

---

C1=C[C:2]([NH2:1])([F:3])CC1>>C1=C[C:2](=[NH:1])CC1.[FH:3]
broken N1–H4, C2–F3; formed F3–H4
activation energy 35.7 ± 0.5 kcal/mol, reaction energy 10.6 ± 0.5 kcal/mol

N[C:1]1([F:2])C=C[CH2:3]C1>>N[C:1]1=CC=[CH:3]C1.[FH:2]
broken C1–F2, C3–H4; formed F2–H4
activation energy 39.6 ± 0.6 kcal/mol, reaction energy 14.1 ± 0.5 kcal/mol

F[C:2]1([NH2:1])C=C[CH2:3]C1>>F[C:2]1=CC=[CH:3]C1.[NH3:1]
broken N1–C2, C3–H4; formed N1–H4
activation energy 62.4 ± 0.5 kcal/mol, reaction energy 22.5 ± 0.5 kcal/mol

F[C:2]1([NH2:1])C=CC[CH2:3]1>>F[C:2]1=[CH:3]CC=C1.[NH3:1]
broken N1–C2, C3–H4; formed N1–H4
activation energy 75.9 ± 0.5 kcal/mol, reaction energy 21.4 ± 0.5 kcal/mol

FC1([NH2:1])CC[CH:3]=[CH:2]1>>F[C@@]12CC[CH2:3][C@@H:2]1[NH:1]2
broken N1–H4; formed N1–C2, C3–H4
activation energy 85.9 ± 0.5 kcal/mol, reaction energy 17.6 ± 0.5 kcal/mol

F[C:2]1([NH2:1])C=CC[CH2:3]1>>F[C:2](/C=C\C[CH3:3])=[NH:1]
broken N1–H4, C2–C3; formed C3–H4
activation energy 99.5 ± 0.5 kcal/mol, reaction energy 9.9 ± 0.5 kcal/mol

---

C[C@H](C[BH2:1])[BH2-:2][O+:3]1[C@@H](C)[C@@:4]1(C)Br>>C[C@@H]1C[BH2-:1][O+:3]([C@@H](C)[C@@H:4](C)Br)[BH:2]1
broken B2–H5, O3–C4; formed B1–O3, H5–C4
activation energy 22.2 ± 0.9 kcal/mol, reaction energy -71.2 ± 0.8 kcal/mol

---

NSCCO[NH2:1].[NH-]/[CH:2]=[CH:3]/C=C1\C2O[S+]12>>C([C-]1C2O[S+]12)=[CH2:3].N=[CH:2][NH:1]OCCSN
broken N1–H4, C2–C3; formed N1–C2, H4–C3
activation energy 82.9 ± 1.0 kcal/mol, reaction energy -2.7 ± 1.0 kcal/mol

---

C[CH:1]1C=[C:2](F)C1.FC(NCl)=[C:4]=[O:3]>>C[C:1]1=C[C:2](F)([O:3]/[CH:4]=C(\F)NCl)C1
broken C1–H5; formed C2–O3, H5–C4
activation energy 25.1 ± 0.9 kcal/mol, reaction energy -28.2 ± 0.8 kcal/mol

CC1C[C:2](F)=[CH:1]1.O=C=C(F)[NH:3]Cl>>C[C@H]1C[C@H:2](F)[C@H:1]1[N:3](Cl)C(F)=C=O
broken N3–H4; formed C1–N3, C2–H4
activation energy 58.8 ± 0.9 kcal/mol, reaction energy -25.4 ± 0.8 kcal/mol